[1,3] hydrogen shift, calculated reaction energy and barrier (electronic energies, gas phase; closed-shell steps only; ±0.6 kcal/mol)

reaction energy, barrier in kcal/mol
- C[C@]1(S)N[C@@H]2CN21 → CC1([S-])NC2C[NH+]21: 14.2, 28.2
- BC[C@H](N)[C@H](C)C#CC(C)C → [BH3-]CC(=[NH2+])C(C)C#CC(C)C: 12.5, 16.2
- OC=C=C(Cl)Cl → O=CC=C(Cl)Cl: -24.6, 42.4
- CCC1=C(N)NCO1 → CCC1=C([NH-])[NH2+]CO1: 43.5, 63.0
- OC1=CC(=S)C[SiH2]C1 → O=C1C[SiH2]CC(=S)C1: -4.1, 56.7
- C/C(=C\N)NC1NCCN1N → C/C(CN)=N\C1NCCN1N: -0.4, 65.3
- CCCC[C@H](N)[C@@H](C)O → CCCCC([NH3+])[C-](C)O: 74.6, 75.9
- CC1(C)[C@@H](C(=O)F)[C@H]1F → CC1(C)/C(=C(\O)F)C1F: 33.6, 79.3
- C/N=C/NC(C)=N → C=C(N)N/C=N/C: 8.6, 64.1
- C/N=C/C(C)=C=O → CN=C=C(C)C=O: 4.5, 48.9
- NC1=NCNC1=S → NC1=NCN=C1S: 12.0, 45.2
- NC(CO)COCF → [NH3+]C([CH-]OCF)CO: 57.6, 71.3
- CCCN(O)CC=S → CCCN(O)/C=C/S: 0.0, 57.7
- C=C1NCC(CC)C1=O → CCC1CN=C(C)C1=O: -7.8, 67.7
- CC1=NCC(S)CO1 → C=C1NCC(S)CO1: 15.9, 70.1